Easiest computed reactions found for C#CCC(C)Cl, by partner (gas phase, no zero-point energy; relative to separate molecules; products in contact; closed-shell steps only; ±0.6 kcal/mol)

- methylborane → C=C(BC)CC(C)Cl (barrier 1.6 kcal/mol, reaction energy -49.2 kcal/mol)
- nitrone → CC(Cl)CC1=CCN(C)O1 (barrier 11.6 kcal/mol, reaction energy -48.1 kcal/mol)
- phosphaethene → CPC=C=CC(C)Cl (barrier 15.5 kcal/mol, reaction energy -31.9 kcal/mol)
- acetic acid → C=C(CC(C)Cl)OC(C)=O (barrier 30.2 kcal/mol, reaction energy -26.5 kcal/mol)
- phenol → C=C(C[C@H](C)Cl)[C@@H]1C=CC=CC1=O (barrier 34.0 kcal/mol, reaction energy -18.6 kcal/mol)
- hydrazine → C#C/C=C/C.N[NH3+].[Cl-] (barrier 48.6 kcal/mol, reaction energy 2.0 kcal/mol)